Computed reactions, easiest found (gas phase, electronic energies; products apart; from a machine-learned potential)

reactant: CCC(=O)NCS(C)(=O)=O
product: CC/C(O)=N/CS(C)(=O)=O
barrier: 225 ± 3 kJ/mol
reaction energy: 50 ± 3 kJ/mol

reactant: CCC(=O)NCS(C)(=O)=O
product: CCC(=O)NC=S(C)(=O)O
barrier: 254 ± 3 kJ/mol
reaction energy: 180 ± 3 kJ/mol

reactant: CCC(=O)NCS(C)(=O)=O
product: C=S1(=O)CNC(O)(CC)O1
barrier: 267 ± 3 kJ/mol
reaction energy: 252 ± 3 kJ/mol

reactant: CCC(=O)NCS(C)(=O)=O
product: C/C=C(/O)NCS(C)(=O)=O
barrier: 307 ± 3 kJ/mol
reaction energy: 112 ± 3 kJ/mol


reactant: CCNC(=O)CN=[N+]=[N-]
product: CCNC(=O)C=N.N#N
barrier: 164 ± 9 kJ/mol
reaction energy: -212 ± 3 kJ/mol

reactant: CCNC(=O)CN=[N+]=[N-]
product: C=NC(=O)NCC.N#N
barrier: 182 ± 9 kJ/mol
reaction energy: -213 ± 3 kJ/mol

reactant: CCNC(=O)CN=[N+]=[N-]
product: CC/N=C(/O)CN=[N+]=[N-]
barrier: 210 ± 3 kJ/mol
reaction energy: 70 ± 3 kJ/mol

reactant: CCNC(=O)CN=[N+]=[N-]
product: CCNC(=O)/C=N\N=N
barrier: 273 ± 3 kJ/mol
reaction energy: 64 ± 3 kJ/mol

reactant: CCNC(=O)CN=[N+]=[N-]
product: C=N/N=N\C(=O)NCC
barrier: 280 ± 3 kJ/mol
reaction energy: 82 ± 3 kJ/mol

reactant: CCNC(=O)CN=[N+]=[N-]
product: C=C(NCC)ON=[N+]=[N-]
barrier: 309 ± 3 kJ/mol
reaction energy: 291 ± 3 kJ/mol

reactant: CCNC(=O)CN=[N+]=[N-]
product: CCN=[N+]=NCC(=N)[O-]
barrier: 442 ± 3 kJ/mol
reaction energy: 246 ± 3 kJ/mol